Addition: 10 computed examples (gas phase, no zero-point energy; relative to separate molecules; closed-shell steps only; from a machine-learned potential, ±0.8 kcal/mol)

reaction energy in kcal/mol
CC1=CC1[SiH3].CN(P)/N=C\Cl | C[C@H]1[C@@H]([SiH3])[C@@H]1PN(C)/N=C\Cl | -53.7
CC1=CC(N)C1.FPC1=NSS1 | C[C@@]1(P(F)C2=NSS2)C[C@@H](N)C1 | -35.0
CC(=S)N(C)C.CC1=C(CCl)O1 | C=C(S[C@]1(CCl)O[C@H]1C)N(C)C | -50.8
BOC1(C)CO1.C=CNC#CS | C[C@H](BO[C@@]1(C)CO1)NC#CS | -30.1
BrCc1c[nH]o[nH]s1.C/C(S)=C\Cl | CC(=S)[C@H](Cl)[C@@]1(CBr)CNONS1 | -22.3
CC1=NOCS1.CCC1=C(C=O)OO1 | C=C1SCON1[C@]1(C=O)OO[C@H]1CC | 0.1
C/N=C(\F)CO.NC(=S)C(=O)F | CN(/C(F)=C\O)C(N)(S)C(=O)F | 9.7
C=C(Cl)C(F)Br.C=C(N)C1=NC1 | CC(N)(C/C(Cl)=C(\F)Br)C1=NC1 | -15.6
C=COCCF.FCC1C[SiH2]1 | FCCOCC[Si@H]1C[C@H]1CF | -28.5
C=C(P)C=O.ONC#CCl | C=C(P)C(O)ONC#CCl | -11.1